Calculated reactions (electronic energies, gas phase; relative to separate molecules; closed-shell steps only)

**C#COC(C)(NO)/C(C)=N/N**

| product | barrier (kcal/mol) | kind |
|---|---|---|
| C=C=O.CC(=N/O)/C(C)=N/N | 9.3 ± 0.8 | loss of ketene |
| C=C(NO)/C(C)=N/N.C=C=O | 19.6 ± 0.8 | loss of ketene |

**C[C@@H]1SC[C@](O)(F)P1F**

| product | barrier (kcal/mol) | kind |
|---|---|---|
| CC1SCC(=O)P1F.F | 44.9 ± 0.6 | loss of hydrogen fluoride |
| C[C@@H]1SC[C@]1(O)P(F)F | 45.5 ± 0.7 |  |
| CC1SC=C(O)P1F.F | 57.6 ± 0.6 | loss of hydrogen fluoride |
| CC1SC=C(F)P1F.O | 75.3 ± 0.7 | loss of water |
| CSC(C)P(F)C(=O)F | 83.7 ± 0.6 |  |

**CCC(C)(NC)C(=O)CO**

| product | barrier (kcal/mol) | kind |
|---|---|---|
| C=C.CN/C(C)=C(\O)CO | 62.1 ± 0.7 | loss of ethylene |
| C=[NH+][C@@](C)(CC)[C@@H]([O-])CO | 66.1 ± 0.7 | [1,4] hydrogen shift |
| C=O.CCC(C)(C=O)NC | 106.7 ± 0.7 | loss of formaldehyde |

**C=C=C(SC=C)[SiH](C)CC**

| product | barrier (kcal/mol) | kind |
|---|---|---|
| CC[SiH](C)C#CCCC=S | 23.2 ± 0.7 | [3,3] sigmatropic shift |
| C=C=S.CC#C[SiH](C)CC | 43.9 ± 0.7 |  |

**CC1=C(O)CC1F**

| product | barrier (kcal/mol) | kind |
|---|---|---|
| C=C(O)/C(C)=C/F | 33.3 ± 0.5 | ring opening |
| CC1=CCC1(O)F | 54.5 ± 0.5 | [1,3] shift of a group |
| CC1=C(O)C=C1.F | 63.8 ± 0.5 | loss of hydrogen fluoride |
| CC(=C=O)C(C)F | 74.7 ± 0.5 |  |

**COC1C=C(F)C(=S)C(=O)O1**

| product | barrier (kcal/mol) | kind |
|---|---|---|
| CO/C=C\C(F)=C=S.O=C=O | 47.5 ± 0.8 | retro-[4+2] cycloaddition |
| C=[O+]C1CC(F)=C([S-])C(=O)O1 | 55.0 ± 2.1 | [1,4] hydrogen shift |
| C=O.O=C1OC=CC(F)C1=S | 56.8 ± 0.8 | loss of formaldehyde |
| COSc1c(F)ccoc1=O | 62.6 ± 0.8 | [1,5] shift of a group |
| COC(=O)/C=C(/F)C(=S)C=O | 66.5 ± 0.8 |  |

**C=C(CN)C(C)(Br)CN**

| product | barrier (kcal/mol) | kind |
|---|---|---|
| Br.C=C(CN)C(=C)CN | 46.0 ± 0.6 | loss of hydrogen bromide |
| C/C(Br)=C(/C)CN.C=N | 51.2 ± 0.6 |  |
| C[C@@]1(Br)CNC[C@H]1CN | 99.8 ± 0.7 |  |
| C=CC(C)(Br)CN.C=N | 105.1 ± 0.6 |  |

**C=C(CC)SC.CCCC(S)S**

| product | barrier (kcal/mol) | kind |
|---|---|---|
| CCC[C@@H](S)S[C@](C)(CC)SC | 37.5 ± 0.8 | addition |

**C=C(C)CNS.Cn1[nH]ssn1F**

| product | barrier (kcal/mol) | kind |
|---|---|---|
| CC(CNS)Cn1ssn(F)n1C | 61.2 ± 0.9 | addition |

**CC(SN(C)S)C(=N)[SiH2]O**

| product | barrier (kcal/mol) | kind |
|---|---|---|
| CC(C=N)S[N+](C)([S-])[SiH2]O | 38.6 ± 0.7 |  |
| CC([SH+]N(C)[S-])C(=N)[SiH2]O | 41.3 ± 0.7 | [1,3] hydrogen shift |
| CCSN(C)S.N#C[SiH2]O | 94.9 ± 0.8 |  |

**CNC(N)(OC)OC=O**

| product | barrier (kcal/mol) | kind |
|---|---|---|
| CNC(=N)OC.O=CO | 5.9 ± 0.6 | loss of formic acid |
| CNC(=O)OC.NC=O | 36.7 ± 0.6 |  |
| CN[C@@]1(OC)N[C@@H](O)O1 | 60.7 ± 0.7 |  |

**CCOC#C/N=C(\NO)OC**

| product | barrier (kcal/mol) | kind |
|---|---|---|
| CCOC(O)=C=NC(=N)OC | 45.2 ± 2.1 | [1,5] shift of a group |